Calculated start, saddle point and product (gas phase, no zero-point energy; ±0.7 kcal/mol)

C/C=N/C(/C=C/S)/N=C\F → C/C=N/C(CC=S)/N=C\F ([1,3] hydrogen shift)

19
reactant, positions in Å
C 0.025 3.333 0.319
C -0.258 1.932 -0.106
N 0.665 1.061 -0.131
C 0.358 -0.303 -0.539
C 0.846 -1.214 0.558
C 0.128 -2.189 1.112
S 0.636 -3.266 2.395
N -1.053 -0.529 -0.819
C -1.390 -1.287 -1.748
F -0.535 -1.953 -2.549
H -0.200 4.027 -0.492
H 1.068 3.438 0.604
H -0.613 3.606 1.160
H -1.283 1.684 -0.385
H 0.962 -0.485 -1.432
H 1.853 -1.000 0.891
H -0.887 -2.386 0.792
H 1.862 -2.756 2.557
H -2.416 -1.500 -2.013

19
transition state, 58.3 kcal/mol above the reactant
C 0.119 3.340 0.141
C -0.165 1.917 -0.204
N 0.716 1.019 -0.034
C 0.419 -0.361 -0.380
C 0.728 -1.236 0.823
C -0.196 -2.101 1.432
S 0.587 -3.369 2.228
N -0.959 -0.579 -0.810
C -1.207 -1.451 -1.665
F -0.281 -2.237 -2.248
H -0.028 3.975 -0.733
H 1.138 3.447 0.501
H -0.575 3.687 0.908
H -1.153 1.678 -0.599
H 1.115 -0.621 -1.181
H 1.435 -0.767 1.504
H -1.273 -2.045 1.331
H 1.549 -2.413 1.187
H -2.199 -1.675 -2.034

19
product, -2.6 kcal/mol relative to the reactant
C -0.821 3.011 0.399
C -0.617 1.629 -0.120
N 0.501 1.041 0.013
C 0.670 -0.307 -0.495
C 1.195 -1.197 0.643
C 0.182 -1.375 1.726
S -0.425 -2.789 2.212
N -0.546 -0.887 -1.047
C -0.471 -1.842 -1.842
F 0.689 -2.389 -2.264
H -1.123 3.678 -0.411
H 0.090 3.385 0.857
H -1.628 3.018 1.132
H -1.460 1.140 -0.609
H 1.451 -0.255 -1.256
H 2.066 -0.687 1.059
H -0.156 -0.455 2.198
H 1.496 -2.165 0.249
H -1.322 -2.344 -2.278

Changing bonds at start, saddle and product (Å; atoms numbered as listed): S7-H18 1.34, 1.71, 2.82; C5-H18 2.72, 1.48, 1.09